Easiest reactions found, calculated (gas phase, electronic energies; relative to separate molecules; products apart, ions in contact; ±0.4 kcal/mol)

Reactions of Cl.Cl[SiH2]Cl

| product | barrier (kcal/mol) | reaction energy (kcal/mol) |
|---|---|---|
| Cl[SiH](Cl)Cl.[H][H] | 38.3 | -19.1 |

Reactions of Cl.O=[N+]([O-])[SiH2]Cl

| product | barrier (kcal/mol) | reaction energy (kcal/mol) |
|---|---|---|
| Cl[SiH2]Cl.O=NO | 8.9 | -23.9 |
| O=[N+](O)[SiH2]Cl.[Cl-] | 33.0 | 32.6 |
| O=[N+]([O-])[SiH](Cl)Cl.[H][H] | 38.0 | -17.4 |

Reactions of C[Si](C)(C)[SiH2]Cl.Cl

| product | barrier (kcal/mol) | reaction energy (kcal/mol) |
|---|---|---|
| C[SiH](C)C.Cl[SiH2]Cl | 28.7 | -23.3 |
| C.C[Si](C)(Cl)[SiH2]Cl | 35.8 | -27.5 |
| C[Si](C)(C)[SiH](Cl)Cl.[H][H] | 39.6 | -20.6 |

Reactions of CC(=O)[SiH2]Cl.Cl

| product | barrier (kcal/mol) | reaction energy (kcal/mol) |
|---|---|---|
| CC(=O)[SiH](Cl)Cl.[H][H] | 38.0 | -19.5 |
| CC=O.Cl[SiH2]Cl | 39.3 | -27.1 |
| C.Cl[SiH2]Cl.[C-]#[O+] | 47.4 | -29.6 |

Reactions of Cl.N[SiH2]Cl

| product | barrier (kcal/mol) | reaction energy (kcal/mol) |
|---|---|---|
| N[SiH](Cl)Cl.[H][H] | 33.2 | -20.2 |

Reactions of CC(C)[SiH2]Cl.Cl

| product | barrier (kcal/mol) | reaction energy (kcal/mol) |
|---|---|---|
| CC(C)[SiH](Cl)Cl.[H][H] | 33.5 | -21.2 |
| CCC.Cl[SiH2]Cl | 41.7 | -23.8 |